Lowest calculated barriers found (gas phase, no zero-point energy; products apart; closed-shell steps only; from a machine-learned potential)

reactant: CCC1OC=CCO1
product: C=CC=O.CCC=O
barrier: 35.3 ± 0.3 kcal/mol
reaction energy: 14.7 ± 0.3 kcal/mol

reactant: CCC1OC=CCO1
product: C=COCC(C)C=O
barrier: 106.8 ± 2.0 kcal/mol
reaction energy: 8.9 ± 0.3 kcal/mol

---

reactant: C[C@@]1(N2CC2)CCC[C@@H]1N
product: C=C(CCCCN)N1CC1
barrier: 106.0 ± 0.7 kcal/mol
reaction energy: 15.9 ± 0.7 kcal/mol

---

reactant: CS[C@@H]1/C(=C\CO)[C@H]1F
product: C=S.OCCC1=CC1F
barrier: 49.6 ± 0.6 kcal/mol
reaction energy: 30.6 ± 0.6 kcal/mol

reactant: CS[C@@H]1/C(=C\CO)[C@H]1F
product: C=CC1=C(SC)C1F.O
barrier: 62.2 ± 0.6 kcal/mol
reaction energy: 7.2 ± 0.7 kcal/mol

reactant: CS[C@@H]1/C(=C\CO)[C@H]1F
product: CSC1=CC/1=C/CO.F
barrier: 73.0 ± 0.6 kcal/mol
reaction energy: 19.6 ± 0.6 kcal/mol

reactant: CS[C@@H]1/C(=C\CO)[C@H]1F
product: CSC1C=C1/C=C\O.F
barrier: 81.2 ± 0.6 kcal/mol
reaction energy: 12.0 ± 0.6 kcal/mol

---

reactant: C=C(OC(C)C)C(=O)Br
product: C=CC.CC(=O)C(=O)Br
barrier: 46.3 ± 0.6 kcal/mol
reaction energy: 10.9 ± 0.6 kcal/mol

reactant: C=C(OC(C)C)C(=O)Br
product: Br.C=C1OC(C)CC1=O
barrier: 57.0 ± 0.6 kcal/mol
reaction energy: 3.7 ± 0.7 kcal/mol

reactant: C=C(OC(C)C)C(=O)Br
product: C=C(O)C(=O)Br.C=CC
barrier: 62.2 ± 0.6 kcal/mol
reaction energy: 15.5 ± 0.6 kcal/mol

reactant: C=C(OC(C)C)C(=O)Br
product: CC(C)OC1=C(Br)OC1
barrier: 67.2 ± 0.6 kcal/mol
reaction energy: 38.5 ± 0.6 kcal/mol